Computed barriers and reaction energies (gas phase, no zero-point energy; relative to separate molecules; machine-learned potential, ±4 kJ/mol)

O=c1[nH]c([PH2:1])cs1.[O+]#[C:2][BH-]1C[S:3]1 → O=c1[nH]c([PH:1][C:2](=O)[BH-]2C[SH+:3]2)cs1 (addition): broken P1–H4; formed P1–C2, H4–S3; activation energy 66 kJ/mol, ΔE = -16 kJ/mol

O=c1[nH]c([PH2:1])cs1.[O+]#[C:2][BH-]1C[S:3]1 → O=c1[nH]c([PH:1][S+:3]2C[BH-]2[CH:2]=O)cs1 (addition): broken P1–H4; formed P1–S3, H4–C2; activation energy 111 kJ/mol, ΔE = -35 kJ/mol